Reactions found by calculation (gas phase, no zero-point energy; reactants and products apart; closed-shell steps only)

CC[C@@H]1C[C@:1]2(C[O:2]2)[C@H:3](C)C1=O>>CCC1C[C:1](C[OH:2])=[C:3](C)C1=O
broken C1–O2, C3–H4; formed O2–H4
barrier 53 ± 1 kcal/mol; ΔE = -18 ± 1 kcal/mol

CC[C@@H]1C[C@@:1]2([C@H](C)C1=O)[CH2:2][O:3]2>>CC[C@@H]1C[C@@H:1]([CH:2]=[O:3])[C@H](C)C1=O
broken C1–O3, C2–H4; formed C1–H4
barrier 62 ± 2 kcal/mol; ΔE = -20 ± 1 kcal/mol

CSC1=C(N)[CH2:1][CH:2]1O>>CS/C(C(N)=[CH2:1])=[CH:2]\O
broken C1–C2
barrier 25 ± 1 kcal/mol; ΔE = -9 ± 1 kcal/mol

CSC1=C(N)[CH2:1][CH:2]1O>>CS/C(C(N)=[CH2:1])=[CH:2]/O
broken C1–C2
barrier 44 ± 1 kcal/mol; ΔE = -7 ± 1 kcal/mol

CS[C:1]1=C(N)C[CH:2]1[OH:3]>>CS/[CH:1]=C(\N)C[CH:2]=[O:3]
broken C1–C2, O3–H4; formed C1–H4
barrier 64 ± 1 kcal/mol; ΔE = -13 ± 1 kcal/mol

OC1CC([NH2:3])=C1[S:2][CH3:1]>>OC1CC(=[NH:3])C1=[S:2].[CH4:1]
broken C1–S2, N3–H4; formed C1–H4
barrier 67 ± 2 kcal/mol; ΔE = 18 ± 1 kcal/mol

CSC1=C(N)[CH2:1][CH:2]1[OH:3]>>CSC1=C(N)[CH:1]=[CH:2]1.[OH2:3]
broken C1–H4, C2–O3; formed O3–H4
barrier 73 ± 1 kcal/mol; ΔE = 49 ± 1 kcal/mol

C[C@@H]1O[CH:4]=C[C@H:3]([S:2][CH3:1])N1C>>CC1O[CH2:4]C=[CH:3]N1C.[CH2:1]=[S:2]
broken C1–H5, S2–C3; formed C4–H5
barrier 45 ± 1 kcal/mol; ΔE = 29 ± 1 kcal/mol

CC(=[C:1]=O)[C:2]1(F)C[CH2:3]1>>CC1=[C:2](F)C[CH2:3][C:1]1=O
broken C2–C3; formed C1–C3
barrier 41 ± 1 kcal/mol; ΔE = -39 ± 1 kcal/mol

CC(=[C:1]=O)[C:2]1([F:3])CC1>>CC([C:1](=O)[F:3])=[C:2]1CC1
broken C2–F3; formed C1–F3
barrier 50 ± 1 kcal/mol; ΔE = -13 ± 1 kcal/mol

CC(=C=O)[C:1]1([F:2])C[CH2:3]1>>CC(=C=O)[C:1]1=[CH:3]C1.[FH:2]
broken C1–F2, C3–H4; formed F2–H4
barrier 65 ± 1 kcal/mol; ΔE = 33 ± 1 kcal/mol

C[C:1](C1(F)C[CH2:3]1)=[C:2]=O>>C[C@H:1]1[C@]2(F)C[C@@H:3]2[C:2]1=O
broken C3–H4; formed C1–H4, C2–C3
barrier 97 ± 1 kcal/mol; ΔE = 0 ± 1 kcal/mol

FC1(C([CH3:1])=[C:2]=[O:3])CC1>>FC1(C2=[C:2]([OH:3])[CH2:1]2)CC1
broken C1–H4; formed C1–C2, O3–H4
barrier 99 ± 1 kcal/mol; ΔE = 42 ± 1 kcal/mol

C/C=C(/C(=N)O)C(C)([NH2:1])[SH:2]>>C/C=C(/C(=N)O)C(C)([NH3+:1])[S-:2]
broken S2–H3; formed N1–H3
barrier 32 ± 1 kcal/mol; ΔE = 16 ± 1 kcal/mol

C/C=C(/C(=N)O)[C:1](C)([NH2:2])[SH:3]>>C/C=C(/C(=N)O)[C:1](C)=[NH:2].[SH2:3]
broken C1–S3, N2–H4; formed S3–H4
barrier 36 ± 1 kcal/mol; ΔE = 10 ± 1 kcal/mol

C/C=[C:1](/C(=N)O)[C:2](C)(N)[SH:3]>>C/C=[CH:1]/C(=N)O.C[C:2](N)=[S:3]
broken C1–C2, S3–H4; formed C1–H4
barrier 62 ± 1 kcal/mol; ΔE = -2 ± 1 kcal/mol

C[C@H]1C[C@:2]1([O:1]C)[OH:3]>>CC1C[C:2]1=[O:3].C[OH:1]
broken O1–C2, O3–H4; formed O1–H4
barrier 51 ± 1 kcal/mol; ΔE = 24 ± 1 kcal/mol

CO[C@@:1]1([OH:2])[C@@H](C)[CH2:3]1>>CO[C:1](C(C)[CH3:3])=[O:2]
broken C1–C3, O2–H4; formed C3–H4
barrier 52 ± 1 kcal/mol; ΔE = -38 ± 1 kcal/mol

CO[C@:1]1([OH:2])C[C@@H:3]1C>>CO[C:1](C[CH2:3]C)=[O:2]
broken C1–C3, O2–H4; formed C3–H4
barrier 57 ± 1 kcal/mol; ΔE = -37 ± 1 kcal/mol

CO[C@@:1]1([OH:2])[C@@H](C)[CH2:3]1>>CO[C:1]1=[CH:3]C1C.[OH2:2]
broken C1–O2, C3–H4; formed O2–H4
barrier 83 ± 1 kcal/mol; ΔE = 41 ± 1 kcal/mol

CO[C@:1]1([OH:2])C[C@@H:3]1C>>CO[C:1]1=[C:3](C)C1.[OH2:2]
broken C1–O2, C3–H4; formed O2–H4
barrier 84 ± 1 kcal/mol; ΔE = 40 ± 1 kcal/mol

C=C[CH2:1]/N=C(/C)C=[O:2]>>C=C/[CH:1]=N/C(C)=C\[OH:2]
broken C1–H3; formed O2–H3
barrier 32 ± 1 kcal/mol; ΔE = -6 ± 1 kcal/mol

C/C(=N/C[CH:2]=[CH2:1])[CH:3]=O>>CC1=NC[CH2:2][CH2:1][C:3]1=O
broken C3–H4; formed C1–C3, C2–H4
barrier 47 ± 1 kcal/mol; ΔE = -32 ± 1 kcal/mol

C/C(=N/[CH2:2]C=[CH2:1])[CH:3]=[O:4]>>CC1=N[CH:2]=C[CH2:1][CH:3]1[OH:4]
broken C2–H5; formed C1–C3, O4–H5
barrier 48 ± 1 kcal/mol; ΔE = -20 ± 1 kcal/mol

C/C(C=[O:4])=[N:3]/C[CH:2]=[CH2:1]>>CC1=C[O:4][CH2:1][CH:2]2C[N:3]12
formed C1–O4, C2–N3
barrier 54 ± 1 kcal/mol; ΔE = 9 ± 1 kcal/mol

C=C[CH2:1]/[N:2]=C(/C)C=O>>C=C/[CH:1]=[NH+:2]/C(C)=C\[O-]
broken C1–H3; formed N2–H3
barrier 57 ± 1 kcal/mol; ΔE = -1 ± 1 kcal/mol

CCP(CC)[CH:2]([CH2:1]C)[OH:3]>>CCP(CC)/[CH:2]=[CH:1]/C.[OH2:3]
broken C1–H4, C2–O3; formed O3–H4
barrier 69 ± 1 kcal/mol; ΔE = 8 ± 1 kcal/mol

CCP(CC)[CH:2]([CH2:1]C)[OH:3]>>CCP(CC)[CH:2]=[O:3].C[CH3:1]
broken C1–C2, O3–H4; formed C1–H4
barrier 89 ± 1 kcal/mol; ΔE = 13 ± 1 kcal/mol

C[C:1](C#C[OH:3])(/N=C/N)[Cl:2]>>C[C:1](=C=C=[O:3])/N=C/N.[ClH:2]
broken C1–Cl2, O3–H4; formed Cl2–H4
barrier 20 ± 1 kcal/mol; ΔE = -10 ± 1 kcal/mol

C[C:1](C#C[OH:3])([Cl:2])/[N:4]=[CH:5]/N>>C[C:1](=C=C=[O:3])[NH:4][CH:5](N)[Cl:2]
broken C1–Cl2, O3–H6; formed Cl2–C5, N4–H6
barrier 36 ± 1 kcal/mol; ΔE = -22 ± 1 kcal/mol

CC(Cl)(C#CO)/[N:1]=C/[NH2:2]>>CC(Cl)(C#CO)[NH:1]C=[NH:2]
broken N2–H3; formed N1–H3
barrier 50 ± 1 kcal/mol; ΔE = 3 ± 1 kcal/mol

CC(Cl)(/N=C/N)[C:1]#C[OH:2]>>CC(Cl)(/N=C/N)[CH:1]=C=[O:2]
broken O2–H3; formed C1–H3
barrier 61 ± 1 kcal/mol; ΔE = -35 ± 1 kcal/mol

CN1CN1C[SH:3].S[C:1]1=[CH:2]SCN1>>CN1CN1C[S:3][C:1]1(S)NCS[CH2:2]1
broken S3–H4; formed C1–S3, C2–H4
barrier 33 ± 1 kcal/mol; ΔE = -19 ± 1 kcal/mol

CN1CN1C[SH:3].S[C:1]1=[CH:2]SCN1>>CN1CN1C[S:3][C@@H:2]1SCN[C@H:1]1S
broken S3–H4; formed C1–H4, C2–S3
barrier 43 ± 1 kcal/mol; ΔE = -21 ± 1 kcal/mol

C1=C([SH:1])[NH:2]CS1.CN1C[N:3]1C[SH:4]>>C1=C([SH:1])[NH:2]CS1.CN1C[NH+:3]1C[S-:4]
broken S1–H5, N2–H6, S4–H7; formed S1–H6, N2–H7, H5–N3
barrier 58 ± 1 kcal/mol; ΔE = 29 ± 1 kcal/mol

COC[C@H:2]1[BH2-:1][OH+:4][C@:3]1(C)OC>>COC/[CH:2]=[C:3](\C)OC.[BH2:1][OH:4]
broken B1–C2, C3–O4
barrier 8 ± 1 kcal/mol; ΔE = -13 ± 1 kcal/mol

COC[C@H]1[BH2-][OH+:3][C@@:1]1(OC)[CH3:2]>>COCC1[BH2-][O:3]/[C:1]1=[O+]\C.[CH4:2]
broken C1–C2, O3–H4; formed C2–H4
barrier 73 ± 1 kcal/mol; ΔE = -4 ± 1 kcal/mol

CCC/N=[C:1](/[Cl:2])[Br:3]>>CCC[N+]#[C-:1].[Cl:2][Br:3]
broken C1–Cl2, C1–Br3; formed Cl2–Br3
barrier 55 ± 1 kcal/mol; ΔE = 34 ± 1 kcal/mol